Computed reactions, easiest found (electronic energies, gas phase; machine-learned potential)

From CC[C@@H]1C[C@@H](C)N(C)O1

| product | reaction energy (kcal/mol) | barrier (kcal/mol) | kind |
|---|---|---|---|
| CCC(=O)CC(C)NC | -32.8 ± 0.6 | 54.4 ± 2.1 |  |
| C=N[C@H](C)C[C@H](O)CC | -22.9 ± 0.6 | 57.8 ± 0.6 |  |
| CC[C-]1CC(C)[NH+](C)O1 | 71.8 ± 0.7 | 74.5 ± 0.6 | hydrogen shift |